Isomers, calculated energies in kcal/mol (gas phase, electronic energies; best shapes found)

CCC1=NC(=O)C(=O)CC1  0.0
CC/C(=C/CC=O)N=C=O  2.9 ± 0.7
CC/C(=C/C=C/O)N=C=O  5.9 ± 0.7
CCC(/C=C/C=O)=N/C=O  20.9 ± 0.7
C=C/C(CC)=N\C(=O)C=O  20.9 ± 0.7
CCC1=NC(=O)[C@H]2C[C@@H]1O2  24.8 ± 0.7
CC/C(=N/C=O)C1CC1=O  40.2 ± 0.7

CC(=O)CC1CC=NN(C)C1  0.0
CC(=O)C/C=C/C=N\N(C)C  23.6 ± 0.8
CC(=O)/C=C/C/C=N\N(C)C  26.0 ± 0.8
C\C(O)=C/C=C/C=N\N(C)C  27.9 ± 0.8
C=C(O)C/C=C/C=N\N(C)C  34.6 ± 0.8
C=C([O-])CC/C=C/N=[N+](C)C  71.3 ± 2.1